Calculated barriers (electronic energies, gas phase; ±0.5 kcal/mol)

From C[SiH2]CC(C)(C)Cl
- C=C(C)C.C[SiH2]Cl: Ea = 38.9 kcal/mol
- C=C(C)C[SiH2]C.Cl: Ea = 41.9 kcal/mol  (loss of hydrogen chloride)
- C[SiH2]C=C(C)C.Cl: Ea = 46.8 kcal/mol  (loss of hydrogen chloride)
- C[SiH2]CC(C)CCl: Ea = 62.4 kcal/mol
- C=[SiH2].CC(C)(C)Cl: Ea = 96.9 kcal/mol